Calculated relative energies of isomers, eV (gas phase, electronic energies; best shapes found; from a machine-learned potential)

NC(=O)CC(=O)C1CC1 < NC(=O)C(=O)CC1CC1 < NC(=O)C(C=O)C1CC1 < NC(=O)[C@@H]1O[C@@H]1C1CC1 < N/C(O)=C\OC=C1CC1 < N/C(O)=C1\OC1C1CC1
0.00, 0.25 ± 0.03, 0.45 ± 0.03, 1.24 ± 0.03, 2.76 ± 0.03, 2.92 ± 0.03

CC/N=C(\C)CNC < CCN/C(C)=C/NC < CCNC1(C)CNC1
0.00, 0.16 ± 0.02, 0.40 ± 0.02

N[SiH]1NCN=C=CO1 < C=N/C=C/O/[Si-]=[NH+]\N < C#CN1C[Si]1(O)NN < NN[SiH]1CN=C=CO1 < [NH-]N[SiH]1C[N+]#CCO1 < N[N-][SiH]1C[N+]#CCO1 < [NH-]N[SiH]1C[NH+]=C=CO1 < [C-]1=NC[Si@@H]2N[NH2+][C@H]1O2
0.00, 1.94 ± 0.02, 1.98 ± 0.02, 2.53 ± 0.02, 3.27 ± 0.09, 3.34 ± 0.09, 3.65 ± 0.09, 4.19 ± 0.02

CCC#CC(C)C(=O)Br < C=CC#CC(O)(Br)CC < C=CC(O)(Br)C#CCC < C/C=C1\C(=C(\O)Br)C1C < CC=C=C1[C@@H](C)[C@@]1(O)Br
0.00, 0.74 ± 0.03, 0.90 ± 0.03, 1.28 ± 0.03, 1.54 ± 0.03

NNCC(Cl)C(N)=O < N[C@@]1(O)NNC[C@H]1Cl < N[C@]1(Cl)NNC[C@@H]1O < N=C(O)C(Cl)CNN
0.00, 0.26 ± 0.02, 0.34 ± 0.02, 0.54 ± 0.02

CCC(=O)c1ccc(N)cc1 < CC(=O)Cc1ccc(N)cc1 < C=CC(O)c1ccc(N)cc1 < C[C@@H]1O[C@H]1c1ccc(N)cc1 < CC(=O)/C=C1/C=CC(N)=CC1 < C[C@@H]1O[C@H]1C1=CCC(=N)C=C1
0.00, 0.13 ± 0.03, 0.92 ± 0.03, 1.16 ± 0.03, 1.29 ± 0.03, 2.33 ± 0.03

C[C@@H]1C[C@@](C)(O)C(=O)[C@@H]1S < C[C@@H]1C[C@](C)(O)/C(=C/S)O1 < C=CCC(C)(O)/C(O)=C/S < C=CC[C@@](C)(O)[C@H](O)C=S
0.00, 0.70 ± 0.03, 1.11 ± 0.03, 1.26 ± 0.03

CO[C@@]1(Cl)C[C@@H](C)CC1=O < CO[C@H]1C(=O)C[C@H](C)[C@H]1Cl < C[C@H]1C[C@@]2(O)CO[C@@]2(Cl)C1 < CO[C@@]1(Cl)C[C@@H](C)[C@@H]1C=O < C=C(C)CC(Cl)(C=O)OC < C=C(C)C/C(O)=C(/Cl)OC < C=CCC(Cl)(OC)C(=C)O
0.00, 0.20 ± 0.03, 0.33 ± 0.03, 0.91 ± 0.03, 0.98 ± 0.03, 1.26 ± 0.03, 1.29 ± 0.03

C/C(Cl)=C1\BC(C)CC=N1 < C[C@@H]1BC([C@@H](C)Cl)=NC=C1 < C/C(Cl)=C1\B[C@@H](C)[C@@H]2CN12 < C/C(Cl)=C1\BC(C)C[C]N1 < C/C(Cl)=C/N=C\[C@@H]1B[C@H]1C
0.00, 0.10 ± 0.03, 0.87 ± 0.03, 1.50 ± 0.03, 1.87 ± 0.03

CC(=N)CC(C)(C)F < C/C(N)=C/C(C)(C)F < CC(C)=CC(C)(N)F < C=C([NH3+])[CH-]C(C)(C)F
0.00, 0.09 ± 0.02, 0.13 ± 0.02, 2.64 ± 0.02